Computed barriers and reaction energies (gas phase, no zero-point energy; reactants and products apart; ±3 kJ/mol)

C[NH:1]/C=[CH:2]/ON.ClC1=[C:4]([Cl:3])B1>>C/[N:1]=C/[CH:2](ON)[C:4]1=C(Cl)B1.[ClH:3]
broken N1-H5, Cl3-C4; formed C2-C4, H5-Cl3
reaction energy -67 kJ/mol   activation energy 56 kJ/mol